Computed reactions and barriers (gas phase, electronic energies; products apart; from a machine-learned potential, ±0.6 kcal/mol)

NC[C:1]#C[CH2:2][O:3][CH2:4]N>>NC[CH:1]=C=[CH2:2].N[CH:4]=[O:3]
broken C2-O3, C4-H5; formed C1-H5
ΔE -13.0 kcal/mol; activation energy 45.9 kcal/mol

NCO[CH2:2]C#CC[NH2:1]>>NCO[CH-:2]C#CC[NH3+:1]
broken C2-H3; formed N1-H3
ΔE 56.7 kcal/mol; activation energy 61.0 kcal/mol